Isomers by computed energy, kcal/mol (gas phase, electronic energies; best shapes found; machine-learned potential, ±0.6 kcal/mol)

| isomer | energy |
|---|---|
| C[SiH](C)SCCS | 0.0 |
| CC[SiH2]SCCS | 14.2 |
| C[SiH2]CSC(C)S | 25.4 |
| C[SiH2]CSCCS | 27.2 |

| isomer | energy |
|---|---|
| C[C@@H]1S[C@@]1(C)CF | 0.0 |
| C/C(S)=C(\C)CF | 5.3 |
| C=CC(C)(S)CF | 7.5 |
| C=C(CF)C(C)S | 7.9 |
| C=C(C)C(C)SF | 17.0 |

| isomer | energy |
|---|---|
| FC1CC=C2C=CC=C21 | 0.0 |
| F[C@@H]1C=CC2=CC=C[C@H]21 | 3.7 |
| FC1C=CC2=C1CC=C2 | 6.8 |
| FC1=CC=C2CC=CC12 | 9.6 |

| isomer | energy |
|---|---|
| CNC(=S)C(C)=N | 0.0 |
| C=C(N)C(=S)NC | 5.0 |
| C/N=C(\[S-])C(C)=[NH2+] | 17.9 |
| CNC1=C(N)CS1 | 27.9 |

| isomer | energy |
|---|---|
| FC(F)C1CC=C2C=CC=C21 | 0.0 |
| FC(F)[C@@H]1C=CC2=CC=C[C@@H]21 | 5.4 |
| FC(F)[C@@H]1C=C[C@@H]2C=CC=C21 | 9.1 |
| FC(F)[C@]12C=C[C@@H]3C=C[C@H]1[C@@H]32 | 17.8 |

| isomer | energy |
|---|---|
| CC(=O)C(N)C(C)(C)N | 0.0 |
| C=C(O)C(N)C(C)(C)N | 11.2 |
| CC(C)(N)[C@@H]1O[C@]1(C)N | 18.2 |

| isomer | energy |
|---|---|
| CC1N=C(OCF)CO1 | 0.0 |
| C/C=N/C(C=O)OCF | 14.7 |
| C=C/N=C(\CO)OCF | 18.3 |

| isomer | energy |
|---|---|
| C/C(S)=C(/P)C=S | 0.0 |
| CC(=S)C(=S)CP | 0.7 |
| C/C(S)=C(\S)C=P | 1.2 |
| C=C(S)/C(S)=C\P | 6.6 |
| C/C(S)=C1\SC1P | 9.3 |

| isomer | energy |
|---|---|
| CC(C)/C=N/N=C\N | 0.0 |
| CC(C)/C=N/NC=N | 7.5 |
| CC(C)C/N=N/C=N | 15.0 |

| isomer | energy |
|---|---|
| C/C=N/C=C(O)/C=C/O | 0.0 |
| C\C=N/C=C(O)/C=C/O | 1.6 |
| CC/N=C\C(=O)CC=O | 3.8 |
| C/C=N/[C@@H]1C(=O)C[C@@H]1O | 4.2 |
| CC/N=C\C(=O)/C=C/O | 5.2 |
| CC/[NH+]=C\C(=O)/C=C/[O-] | 16.1 |
| CCN=C=C(O)/C=C/O | 26.9 |
| CC/N=C\C(O)=C=CO | 31.0 |